[3,3] sigmatropic shift: 10 computed examples (gas phase, no zero-point energy)

barrier in kJ/mol
C#CCC[N+](=C)C>>C=C=CC[N+](=C)C  72 ± 2
N#CSC1C=C1Cl>>S=C=NC1C=C1Cl  91 ± 2
C=C=C(/N=C/C)OC(=C)N>>C/C=N/C#CCCC(N)=O  103 ± 3
C=CNOC(=N)NC>>CNC(=O)NCC=N  106 ± 2
C=C=C(/N=C/C)OC(=C)N>>C=C=C=NC(C)CC(N)=O  112 ± 3
C=C=C(C)P/C(N)=C/C>>CC#CCC(C)C(N)=P  114 ± 3
C=CSC1(O)CC1=S>>OC1=C(SCC=S)C1  131 ± 2
C=NC1NC1=C>>N=C1C=NCC1  150 ± 9
C=CC(=O)OC(=C)C>>CC(=O)CCC=C=O  188 ± 1
C=C1CC(=C)N(CN)S1>>NC/N=C1\CCC(=S)C1  202 ± 9